Calculated reactions (electronic energies, gas phase; machine-learned potential)

C[C@H:1]([NH2:2])[C@@H:3](C=[NH:4])/C=C\N → C[CH:1]=[NH:2].N/C=C\[CH:3]=C\[NH2:4] (fragmentation): broken C1–C3, N2–H5; formed N4–H5; Ea = 177 ± 3 kJ/mol

N=C[C@@H](/C=C\N)[C@H:2]([CH3:1])[NH2:3] → N=CC(/C=C\N)[CH:2]=[NH:3].[CH4:1] (loss of methane): broken C1–C2, N3–H4; formed C1–H4; Ea = 374 ± 9 kJ/mol

C[C@H:1]([NH2:2])[C@@H:3](C=N)/C=C\N → C[CH:1]=[NH:2].N=C[CH2:3]/C=C\N (fragmentation): broken C1–C3, N2–H4; formed C3–H4; Ea = 395 ± 3 kJ/mol